[R]CC(=O)NCC(F)(F)F ([1,3] hydrogen shift): calculated barriers against R (gas phase, electronic energies; lowest routes found; machine-learned potential, ±0.03 eV)

R = bromo: O=C(CBr)NCC(F)(F)F → O/C(CBr)=N/CC(F)(F)F

R,barrier relative to R = H / eV,reaction energy / eV
allyl,0.01,0.58
phosphono,0.23,0.70
bromo,0.13,0.63
chloro,0.17,0.68
isopropyl,-0.01,0.58
fluoromethyl,0.05,0.59
H,0.00,0.55
(R = H: 2.03 eV)